Calculated reactions and barriers (gas phase, no zero-point energy; reactants and products apart; closed-shell steps only)

CN1C[C:1]1=[C:2]=O.O=[C:3]1OC(Cl)[S:4]1 → CN1C[C@@:1]12[C:2](=O)[S:4][C@H](Cl)O[C:3]2=O (two become one): broken C3–S4; formed C1–C3, C2–S4; energy change -53.0 ± 0.8 kcal/mol   barrier 15.6 ± 0.9 kcal/mol

CCCC1C[S:1][CH2:2][S:3]1 → CCCC1C[S:1][S+:3]1[CH2-:2] ([1,2] shift of a group): broken S1–C2; formed S1–S3; energy change 43.5 ± 0.6 kcal/mol   barrier 68.6 ± 2.2 kcal/mol

CCC[CH:1]1[CH2:2]SC[S:3]1 → CCC/[CH:1]=[CH:2]/SC[SH:3] (rearrangement): broken C1–S3, C2–H4; formed S3–H4; energy change 19.1 ± 0.6 kcal/mol   barrier 71.1 ± 0.6 kcal/mol

CCCC1[CH2:1][S:2][CH2:3][S:4]1 → CCCC1[CH2:1][S:4]1.[S:2]=[CH2:3] (fragmentation): broken C1–S2, C3–S4; formed C1–S4; energy change 41.1 ± 0.6 kcal/mol   barrier 71.4 ± 2.1 kcal/mol

CCC[CH:1]1SC[S:3][CH2:2]1 → CCC[C:1](SC[SH:3])=[CH2:2] (rearrangement): broken C1–H4, C2–S3; formed S3–H4; energy change 18.4 ± 0.6 kcal/mol   barrier 75.5 ± 0.6 kcal/mol

C[CH2:1][CH2:2][CH:3]1CSC[S:4]1 → C[CH2:1][CH:3]1CSC[S:4][CH2:2]1 (rearrangement): broken C1–C2, C3–S4; formed C1–C3, C2–S4; energy change -0.3 ± 0.6 kcal/mol   barrier 96.1 ± 0.6 kcal/mol

C=C[Si@H:1]1[C@H](C)CN([CH2:3][F:4])[O:2]1 → C=C[Si@@H:1]([C@H](C)C[N+]([O-:2])=[CH2:3])[F:4] (rearrangement): broken Si1–O2, C3–F4; formed Si1–F4; energy change -13.4 ± 0.7 kcal/mol   barrier 29.2 ± 0.7 kcal/mol

C=C[Si@H]1[C@H](C)C[N:2]([CH2:3]F)[O:1]1 → C=C[Si@@H]([C@H](C)C/[N:2]=[CH:3]/F)[OH:1] (rearrangement): broken O1–N2, C3–H4; formed O1–H4; energy change -37.8 ± 0.7 kcal/mol   barrier 62.7 ± 0.8 kcal/mol

C=C[Si@H:1]1[C@H](C)C[N:3](CF)[O:2]1 → C=C[Si@@:1]1([OH:2])[C@H](C)C[N:3]1CF (rearrangement): broken Si1–H4, O2–N3; formed Si1–N3, O2–H4; energy change -56.0 ± 0.7 kcal/mol   barrier 62.9 ± 2.1 kcal/mol

C=C[Si@H]1[C@H](C)C[N:2]([CH2:3]F)[O:1]1 → C=C[Si@H]1[C@H](C)C[NH:2][C@@H:3](F)[O:1]1 (rearrangement): broken O1–N2, C3–H4; formed O1–C3, N2–H4; energy change -45.2 ± 0.7 kcal/mol   barrier 77.0 ± 0.7 kcal/mol

C1NO[CH:2]([Cl:1])[CH2:3]1 → C1NO[CH:2]=[CH:3]1.[ClH:1] (loss of hydrogen chloride): broken Cl1–C2, C3–H4; formed Cl1–H4; energy change 21.5 ± 0.4 kcal/mol   barrier 46.3 ± 0.4 kcal/mol

Cl[CH:1]1CC[NH:2][O:3]1 → Cl[C:1](CC[NH2:2])=[O:3] (rearrangement): broken C1–H4, N2–O3; formed N2–H4; energy change -41.3 ± 0.4 kcal/mol   barrier 62.6 ± 2.0 kcal/mol

Cl[CH:1]1[CH2:2][CH2:3][NH:4][O:5]1 → Cl[CH:1]=[O:5].[CH2:2]=[CH:3][NH2:4] (fragmentation): broken C1–C2, C3–H6, N4–O5; formed N4–H6; energy change -13.6 ± 0.4 kcal/mol   barrier 64.4 ± 0.4 kcal/mol

C1C[NH:3]O[CH:2]1[Cl:1] → C1C[N:3]2O[CH:2]12.[ClH:1] (loss of hydrogen chloride): broken Cl1–C2, N3–H4; formed Cl1–H4, C2–N3; energy change 41.2 ± 0.4 kcal/mol   barrier 65.7 ± 0.4 kcal/mol

CC1(C)CC[C@@:1]2(C)[CH2:2][C@H:3]2N1 → CC1(C)CC[C:1](C)=[C:3]([CH3:2])N1 (rearrangement): broken C1–C2, C3–H4; formed C2–H4; energy change -15.9 ± 0.7 kcal/mol   barrier 68.9 ± 0.8 kcal/mol

C[C@]12C[C@H]1[NH:3][C:1](C)(C)[CH2:2]C2 → C[C@]1(C[CH3:2])C[C@H]1[N:3]=[C:1](C)C (rearrangement): broken C1–C2, N3–H4; formed C2–H4; energy change 9.6 ± 0.7 kcal/mol   barrier 112.0 ± 0.7 kcal/mol

CC[CH:2](C=[CH2:1])[O:3][CH3:4] → CC/[CH:2]=C/[CH3:1].[O:3]=[CH2:4] (loss of formaldehyde): broken C2–O3, C4–H5; formed C1–H5; energy change 9.3 ± 0.3 kcal/mol   barrier 48.0 ± 0.3 kcal/mol

CO[CH:2](C=[CH2:1])[CH2:3][CH3:4] → CO/[CH:2]=C/[CH3:1].[CH2:3]=[CH2:4] (loss of ethylene): broken C2–C3, C4–H5; formed C1–H5; energy change 23.3 ± 0.3 kcal/mol   barrier 61.4 ± 0.3 kcal/mol

C=[CH:1][CH:2](CC)[O:3]C → C=[C:1]=[CH:2]CC.C[OH:3] (loss of methanol): broken C1–H4, C2–O3; formed O3–H4; energy change 28.1 ± 0.3 kcal/mol   barrier 78.6 ± 0.3 kcal/mol

C=C[CH:1](CC)[O:2][CH3:3] → C=C[C:1](CC)=[O:2].[CH4:3] (loss of methane): broken C1–H4, O2–C3; formed C3–H4; energy change -6.7 ± 0.3 kcal/mol   barrier 91.2 ± 2.0 kcal/mol